Substituent effects on [R]c1ccco1 with hydrogen chloride (addition), calculated (gas phase, electronic energies; relative to separate molecules; lowest routes found)

R = 4-(trifluoromethyl)phenyl: Cl.FC(F)(F)c1ccc(-c2ccco2)cc1 → FC(F)(F)c1ccc(C2(Cl)CC=CO2)cc1

barrier, eV
CN(C)c1ccco1.Cl → CN(C)C1(Cl)CC=CO1: 0.30 ± 0.03
Cl.c1coc(C2CO2)c1 → Cl[C@@]1([C@H]2CO2)CC=CO1: 1.43 ± 0.03
COCc1ccco1.Cl → COCC1(Cl)CC=CO1: 1.43 ± 0.03
Cl.Sc1ccco1 → SC1(Cl)CC=CO1: 1.43 ± 0.02
Cl.[SiH3]c1ccco1 → [SiH3]C1(Cl)CC=CO1: 1.45 ± 0.02
C#CCc1ccco1.Cl → C#CCC1(Cl)CC=CO1: 1.46 ± 0.03
Cl.FC(F)(F)c1ccc(-c2ccco2)cc1 → FC(F)(F)c1ccc(C2(Cl)CC=CO2)cc1: 1.51 ± 0.05
Cl.N#Cc1ccc(-c2ccco2)cc1 → N#Cc1ccc(C2(Cl)CC=CO2)cc1: 1.53 ± 0.04
Cl.N#CCc1ccco1 → N#CCC1(Cl)CC=CO1: 1.55 ± 0.03
Cl.FCc1ccco1 → FCC1(Cl)CC=CO1: 1.59 ± 0.02
Cl.ClCc1ccco1 → ClCC1(Cl)CC=CO1: 1.60 ± 0.02
CC#Cc1ccco1.Cl → CC#CC1(Cl)CC=CO1: 1.61 ± 0.03
Cl.c1ccoc1 → ClC1CC=CO1: 1.62 ± 0.02
Cl.Clc1ccco1 → ClC1(Cl)CC=CO1: 1.66 ± 0.02
Brc1ccco1.Cl → ClC1(Br)CC=CO1: 1.68 ± 0.02
CS(=O)c1ccco1.Cl → CS(=O)C1(Cl)CC=CO1: 1.75 ± 0.03
COC(=O)c1ccco1.Cl → COC(=O)C1(Cl)CC=CO1: 1.81 ± 0.03
Cl.N#Cc1ccco1 → N#CC1(Cl)CC=CO1: 2.06 ± 0.02